Calculated barriers (gas phase, electronic energies; closed-shell steps only)

reaction, barrier (kcal/mol)
CO[C@@H]1COC[C@H](CO)C1 >> C=C1COCC(OC)C1.O  77.8 ± 0.4
CO[C@@H]1COC[C@H](CO)C1 >> C=C(CO)CC(CO)OC  80.3 ± 0.4
CO[C@@H]1COC[C@H](CO)C1 >> CO[C@H](C=O)C[C@H](C)CO  92.2 ± 2.0
CO[C@@H]1COC[C@H](CO)C1 >> CO[C@H](C)C[C@H](C=O)CO  93.3 ± 2.0
CO[C@@H]1COC[C@H](CO)C1 >> C=O.COC1CCCOC1  94.0 ± 0.4
CO[C@@H]1COC[C@H](CO)C1 >> C.O[C@H]1O[C@@H]2COC[C@H]1C2  100.6 ± 2.1